Isomers, calculated energies in kJ/mol (gas phase, no zero-point energy; best shapes found; ±3 kJ/mol)

N#CCC1C=C([O-])ON1O < N#CCC(/C=C/[O-])[N+](=O)[O-] < N#CCC(C#C[O-])N(O)O
0, 21, 82